Computed reactions, easiest found (gas phase, electronic energies; relative to separate molecules; closed-shell steps only)

Reactions of NC12[SiH2]P1CC(C=O)=C2O

| product | reaction energy (kJ/mol) | barrier (kJ/mol) |
|---|---|---|
| NC12[SiH2]P1C/C(=C/O)C2=O | -9 ± 3 | 12 ± 3 |
| NC1=C(O)C2(C=O)CP1[SiH2]2 | 30 ± 3 | 145 ± 3 |
| NC1=C(O)C(C=O)C=P[SiH2]1 | 29 ± 3 | 172 ± 3 |
| NC1=P([SiH3])=CC(C=O)=C1O | -23 ± 3 | 177 ± 3 |

Reactions of C=CO[SiH2]C.O=C(O)C1OS1

| product | reaction energy (kJ/mol) | barrier (kJ/mol) |
|---|---|---|
| C[SiH2]O[C@@H](C)OC(=O)[C@@H]1OS1 | -94 ± 3 | 78 ± 3 |
| C=CO[Si@@H](C)O[C@](O)(S)C=O | -275 ± 3 | 164 ± 9 |
| C[SiH2]OCCOC(=O)C1OS1 | -52 ± 3 | 169 ± 3 |

Reactions of CC1CCOP(F)C1=O

| product | reaction energy (kJ/mol) | barrier (kJ/mol) |
|---|---|---|
| C=COP(F)/C(O)=C/C | 98 ± 3 | 286 ± 3 |
| C=COP(F)/C(O)=C\C | 110 ± 3 | 290 ± 3 |
| C/C=C/COP(F)C=O | 118 ± 3 | 296 ± 3 |
| C=CC(C)C(=O)P(O)F | 32 ± 3 | 312 ± 3 |
| C=CCCOP(F)C=O | 121 ± 3 | 320 ± 3 |
| C/C=C\COP(F)C=O | 118 ± 3 | 321 ± 3 |